Calculated reaction energies (gas phase, no zero-point energy; products apart, ions in contact; closed-shell steps only)

Reactions of NC1(Br)CCCC1
- [Br-].[NH2+]=C1CCCC1: energy change 0.27 ± 0.02 eV  (dissociation)

Reactions of C=NC(O)(Cl)N=N
- C/N=C(\O)Cl.N#N: energy change -2.54 ± 0.02 eV  (loss of nitrogen)
- C=NC(=O)N=N.Cl: energy change 0.30 ± 0.02 eV  (loss of hydrogen chloride)
- N#N.[CH2-]/[NH+]=C(\O)Cl: energy change -0.62 ± 0.02 eV  (loss of nitrogen)
- C=N[C]Cl.N#N.O: energy change -0.28 ± 0.02 eV

Reactions of NOC1(N)CCO1
- [NH-]OC(=[NH2+])CCO: energy change 0.71 ± 0.02 eV
- C=C(N)ON.C=O: energy change 0.92 ± 0.02 eV  (retro-[2+2] cycloaddition)
- C=C.NOC(N)=O: energy change -0.52 ± 0.02 eV  (retro-[2+2] cycloaddition)

Reactions of N[C@@H]1BC[C@@H](O)C(F)=C1
- OC1C[BH2-][NH+]=CC=C1F: energy change -0.47 ± 0.03 eV
- NC1=CC(F)=CCB1.O: energy change -0.37 ± 0.03 eV  (loss of water)

Reactions of FC(F)(F)O/C=C\Cl
- FC(F)(F)O[C]CCl: energy change 2.02 ± 0.02 eV  ([1,2] hydrogen shift)
- F/C=C\Cl.O=C(F)F: energy change 0.50 ± 0.02 eV

Reactions of FC(F)/C=C/C1CCC1
- FC(F)[C@H]1[C@@H]2CCC[C@@H]21: energy change -0.73 ± 0.03 eV

Reactions of C=CSC
- CCC=S: energy change -0.09 ± 0.01 eV  ([1,3] shift of a group)
- C=C.C=S: energy change 1.29 ± 0.01 eV  (loss of ethylene)
- [CH2-]/[S+]=C/C: energy change 1.52 ± 0.01 eV  ([1,4] hydrogen shift)

Reactions of COO/C=C\C(N)=O
- C=O.NC(=O)CC=O: energy change -2.33 ± 0.02 eV  (loss of formaldehyde)

Reactions of C#CC/C=C/C1CO1
- C#CC/C=C/CC=O: energy change -0.91 ± 0.01 eV
- C=C1CC1/C=C1\CO1: energy change 0.52 ± 0.01 eV
- C#CCC/C=C\C=O: energy change -1.00 ± 0.01 eV
- C#C/C=C/C=C\CO: energy change -0.67 ± 0.01 eV
- C1=CC(C2CO2)C=C1: energy change -1.42 ± 0.01 eV
- C1=CC1/C=C/C1CO1: energy change 0.86 ± 0.01 eV
- C#CCC=C=CCO: energy change 0.05 ± 0.01 eV

Reactions of C/C=C/OS(=O)(=O)O
- CCC=O.O=S(=O)=O: energy change 0.66 ± 0.03 eV
- C/C=C/O.O=S(=O)=O: energy change 1.04 ± 0.02 eV
- CC1COS(=O)(=O)O1: energy change -0.33 ± 0.02 eV
- C#CC.O=S(=O)(O)O: energy change 1.13 ± 0.02 eV

Reactions of [SiH3]/C=C/c1cccs1
- [SiH3][C@@H]1C=C2SC=C[C@H]21: energy change 1.81 ± 0.02 eV  (ring closure (ring of 4))
- c1csc(C2C[SiH2]2)c1: energy change 0.51 ± 0.02 eV
- [SiH2]=C/C=C1/CC=CS1: energy change 1.49 ± 0.02 eV  ([1,5] hydrogen shift)
- [SiH3]C=C=C=C/C=C\S: energy change 2.35 ± 0.02 eV
- [SiH3]C1=CC12C=CCS2: energy change 2.04 ± 0.02 eV
- [SiH3]C=C=C1C=CCS1: energy change 1.24 ± 0.03 eV  ([1,5] hydrogen shift)
- C=C=CC(=S)/C=C/[SiH3]: energy change 1.97 ± 0.02 eV

Reactions of OC/C=C\c1ccc(F)cc1
- C=C/C=C1/C=CC(F)=CC1O: energy change 1.03 ± 0.03 eV  ([1,5] shift of a group)
- C=Cc1ccc(F)cc1.C=O: energy change 0.78 ± 0.03 eV  (loss of formaldehyde)
- FC1=C[C@@H]2OCC=C[C@H]2C=C1: energy change 1.04 ± 0.03 eV
- C=C=Cc1ccc(F)cc1.O: energy change 0.86 ± 0.03 eV  (loss of water)